Calculated relative energies of isomers, kcal/mol (gas phase, no zero-point energy; best shapes found; machine-learned potential, ±0.6 kcal/mol)

| isomer | energy |
|---|---|
| C/N=C/N=C(/C)CO | 0 |
| C/N=C/N=C(\C)CO | 0 |
| CN1C=NC1(C)CO | 11 |